[R]CC(=O)C(=O)CO ([1,3] hydrogen shift): computed barriers against R (electronic energies, gas phase; closed-shell steps only; lowest routes found)

R = mercapto: O=C(CO)C(=O)CS → O=C(CO)/C(O)=C/S

barrier, kcal/mol
C[Si](C)(C)CC(=O)C(=O)CO → C[Si](C)(C)/C=C(\O)C(=O)CO: 65.7 ± 0.8
CC(=O)C(=O)CO → C=C(O)C(=O)CO: 71.5 ± 0.3
O=C(CO)C(=O)CCCl → O=C(CO)/C(O)=C/CCl: 72.1 ± 0.6
O=C(CO)C(=O)CS → O=C(CO)/C(O)=C/S: 72.2 ± 0.6
CC(C)(C)CC(=O)C(=O)CO → CC(C)(C)/C=C(\O)C(=O)CO: 75.3 ± 0.4
O=C(CO)C(=O)CCCO → O=C(CO)/C(O)=C/CCO: 77.0 ± 0.4